Calculated relative energies of isomers, kcal/mol (gas phase, electronic energies; best shapes found; machine-learned potential)

O=C(P)C1=NCC1O < C=C/C(=N\O)C(=O)P < C=C/C(=N/O)C(=O)P < O=C(P)C1=CCN1O < OC(=P)C1=CCN1O < O=NCC=C=C(O)P
0.0, 12.5 ± 0.6, 17.2 ± 0.6, 37.9 ± 0.6, 40.7 ± 0.6, 56.1 ± 0.6

CN(N)C#N < CN1NC1=N < N=C1CN1N < CN([NH-])C#[NH+]
0.0, 20.4 ± 0.4, 27.3 ± 0.4, 50.5 ± 0.4

CC(=N)/N=C/C(=O)S < CC1(/C=C(\O)S)N=N1 < C[C@]12NN1[C@@H]2C(=O)S < C[C@]12NN1[C@@H]2C(O)=S
0.0, 41.5 ± 0.6, 55.3 ± 0.6, 58.5 ± 0.6

CC(=N)C(C)CF < CC(=N)CCCF < C[C@]1(N)C[C@H]1CF
0.0, 0.2 ± 0.5, 14.3 ± 0.5

CC(C)C(=C/N)/N=C\C#[N+][O-] < CC(C)/C(=C/N)N=C=C=NO < CC(C)/C(C=N)=[NH+]/C=C=N[O-] < CC(C)/C(=C/N)NC#CN=O < CC(C)C1=C[NH2+]C(N=O)=[C-]N1
0.0, 15.7 ± 0.8, 16.3 ± 0.8, 28.8 ± 0.8, 33.1 ± 0.8

C/N=C(\CO)CCl < COCC(=N)CCl < COC/C(N)=C\Cl
0.0, 1.7 ± 0.5, 4.8 ± 0.5

O=CC=C1C=C1 < C1=CC2=CC2O1 < C1=C=COCC=1
0.0, 18.9 ± 0.3, 36.5 ± 0.3

CC(Br)C(S)=C=O < O=C1C[C@H](Br)[C@H]1S < C=C(O)/C(S)=C/Br < OC1=C(S)C(Br)C1 < O[C@H]1C[C@H](Br)C1=S < OC1(Br)CC=C1S
0.0, 2.2 ± 0.5, 8.3 ± 0.5, 8.7 ± 0.5, 13.1 ± 0.5, 13.2 ± 0.5

N#CNC(=O)C=C=CF < N=C(CC#CF)N=C=O < N#CNC(=O)CC#CF < N=C1NC(=O)C1C#CF < NC1=NC(=O)C1C#CF
0.0, 12.5 ± 0.6, 14.8 ± 0.6, 17.5 ± 0.6, 20.7 ± 0.6

CCC1C=NCNO1 < CCC1=CNCNO1 < C=NCC1(CC)NO1 < C=N/C=C(/CC)ON
0.0, 0.5 ± 0.6, 15.2 ± 0.6, 16.0 ± 0.6